Substituent effects on [R]C=C=C with phosphine (addition), calculated (gas phase, electronic energies; relative to separate molecules; lowest routes found; from a machine-learned potential)

R = 4-methoxyphenyl: C=C=Cc1ccc(OC)cc1.P → C=C(P)Cc1ccc(OC)cc1

barrier, reaction energy (kcal/mol)
- 4-fluorophenyl  40.2 ± 0.9  -33.5 ± 0.8
- 4-methoxyphenyl  40.9 ± 1.0  -33.9 ± 0.8
- trifluoromethyl  41.1 ± 0.6  -38.5 ± 0.6
- phenyl  44.0 ± 0.7  -34.1 ± 0.7
- trimethylsilyl  45.2 ± 0.6  -32.6 ± 0.6
- methyl  49.9 ± 0.3  -36.4 ± 0.4
- dimethylamino  52.8 ± 0.5  -35.3 ± 0.5